Loss of ketene, calculated (gas phase, electronic energies; closed-shell steps only; from a machine-learned potential)

barrier in kJ/mol
C#COC1(C=C)C=C1 → C=C=C1C=C1.C=C=O: 164 ± 1
C=C(C)N(NC)C(=C)O → C=C(C)NNC.C=C=O: 166 ± 3
C=C(O)OC(N)(F)CC → C=C=O.CCC(N)(O)F: 203 ± 3
C[C@]1(N)C[C@](O)(C=C=O)O1 → C=C=O.CC1(N)CC(=O)O1: 220 ± 3
COC(O)(S)C=C=O → C=C=O.COC(=O)S: 220 ± 2
C=C(O)C(C)(C)C(=O)OC → C=C=O.COC(=O)C(C)C: 405 ± 2